Calculated reactions (electronic energies, gas phase; from a machine-learned potential)

Start: COC1C[NH2+]1

| product | barrier (kcal/mol) | kind |
|---|---|---|
| COCC=[NH2+] | 48.3 ± 0.4 |  |
| COC(C)=[NH2+] | 56.7 ± 0.3 |  |
| C=[NH+]COC | 71.9 ± 0.3 |  |
| C[OH+][C-]1C[NH2+]1 | 89.4 ± 0.3 | [1,2] hydrogen shift |
| C[O+]1[CH-][NH2+]C1 | 107.0 ± 2.1 | [1,2] shift of a group |